Calculated reaction energies (electronic energies, gas phase; products apart; closed-shell steps only; from a machine-learned potential, ±0.03 eV)

Start: CC(O)(C=N)OC#CF
- C/C(O)=C/NC(F)=C=O: reaction energy -1.48 eV  ([3,3] sigmatropic shift)
- CC(=O)C=N.O=C=CF: reaction energy -1.00 eV
- C=C(O)C=N.O=C=CF: reaction energy -0.83 eV
- CC(O)=C=N.O=C=CF: reaction energy 0.09 eV


Start: C/C(O)=C(\CS)C1CCC1
- CCC/C=C(\CS)C(C)=O: reaction energy -0.82 eV
- C.O=C=C(CS)C1CCC1: reaction energy 0.72 eV  (loss of methane)


Start: C=CC(CC(=O)O)N/C=C\CC
- CC/C=C\N[C@@H]1CC(=O)O[C@H]1C: reaction energy -0.44 eV
- C=CC(C)N/C=C\CC.O=C=O: reaction energy -0.17 eV  (loss of carbon dioxide)